Calculated reaction energies (gas phase, no zero-point energy; reactants and products apart; closed-shell steps only; ±0.7 kcal/mol)

reactant: CCP(Cl)S[NH2:3].NNC/[CH:1]=[CH:2]\F
product: CCP(Cl)S[NH:3][CH:1](CNN)[CH2:2]F
bonds: broken N3-H4; formed C1-N3, C2-H4
reaction energy: -19.4 kcal/mol

reactant: C[CH2:3]P(Cl)SN.NNC/[CH:1]=[CH:2]\F
product: C[C@H:3](P(Cl)SN)[C@H:2](F)[CH2:1]CNN
bonds: broken C3-H4; formed C1-H4, C2-C3
reaction energy: -24.8 kcal/mol

reactant: C[N:1](OCCCO)O[OH:2]
product: C[NH+:1](OCCCO)O[O-:2]
bonds: broken O2-H3; formed N1-H3
reaction energy: 39.0 kcal/mol

reactant: OCCC[O:3][N:2](OO)[CH3:1]
product: OCCC[OH:3].OO[N:2]=[CH2:1]
bonds: broken C1-H4, N2-O3; formed O3-H4
reaction energy: -10.7 kcal/mol

reactant: C[N:1]([O:2]O)[O:3][CH2:4]CCO
product: C[N:1]=[O:3].OCC[CH2:4][O:2]O
bonds: broken N1-O2, O3-C4; formed O2-C4
reaction energy: 1.5 kcal/mol